Substituent effects on [R]COC(=O)OC with dimethylamine (addition), calculated (gas phase, electronic energies; relative to separate molecules; lowest routes found; ±3 kJ/mol)

R = 2-hydroxyethyl: CNC.COC(=O)OCCCO → COC(O)(OCCCO)N(C)C

| R | barrier (kJ/mol) | reaction energy (kJ/mol) |
|---|---|---|
| vinyl | 164 | 18 |
| 2-hydroxyethyl | 164 | 14 |
| formyl | 151 | 3 |
| H | 165 | 17 |
| mercapto | 162 | 23 |